Easiest reactions found, calculated (gas phase, no zero-point energy; products apart; machine-learned potential)

reaction, reaction energy, barrier (kJ/mol)
N=C1CC1>>C=C1CN1,28 ± 1,187 ± 8
N=C1CC1>>C=C.[C-]#[NH+],32 ± 1,236 ± 8
N=C1CC1>>CCC#N,-172 ± 1,315 ± 1
N=C1CC1>>CC1=NC1,-6 ± 1,328 ± 8
N=C1CC1>>NC1=CC1,55 ± 1,385 ± 1
C#CCSC=C1N=CC=N1>>C=C=CC1(C=S)N=CC=N1,44 ± 3,146 ± 3
C#CCSC=C1N=CC=N1>>C=C=C.S=C=C1N=CC=N1,109 ± 3,188 ± 3
C#CCSC=C1N=CC=N1>>C1=NC2(C=C3CSC32)N=C1,82 ± 3,321 ± 3
C#CCSC=C1N=CC=N1>>C#CCS/C=C1/N=C[C]N1,167 ± 3,349 ± 3
C=CC(C(C)=O)S(C)=O>>C=C[CH-][S+](C)OC(C)=O,49 ± 3,184 ± 3
C=CC(C(C)=O)S(C)=O>>C=CC(C(C)=O)[S+]([CH2-])O,129 ± 3,220 ± 3
C=CC(C(C)=O)S(C)=O>>C=C/C(=C(/C)[O-])[S+](C)O,78 ± 3,221 ± 3
C=CC(C(C)=O)S(C)=O>>C=CC1[S+]([CH2-])OC1(C)O,128 ± 3,233 ± 3
C=CC(C(C)=O)S(C)=O>>C=C/C(=C(\C)O)S(C)=O,6 ± 3,268 ± 3
C=CC(C(C)=O)S(C)=O>>C/C([O-])=C1\CCO[S+]1C,75 ± 3,285 ± 3